Ring opening: 18 computed examples (gas phase, no zero-point energy; closed-shell steps only)

barrier, reaction energy in eV
- S=NC1=NNC2CN12 → S=NC1=NCC=[NH+][N-]1: 0.44 ± 0.09, -0.11 ± 0.09
- C[C@]12C(CS)=C[C@H]1[C@@H]2Br → CC1=C(CS)C=CC1Br: 1.26 ± 0.10, -1.98 ± 0.03
- CC#CN1CNC1=S → CC#C[N-]CNC#[S+]: 2.75 ± 0.09, 1.84 ± 0.09
- CC(=C=O)C1C=CN1 → CC(=C=O)/C=C/C=N: 0.85 ± 0.02, -1.12 ± 0.02
- O=C(F)O[C@H]1N=C2[SiH2][C@@H]21 → O=C(F)O/C=N/C1=C[SiH2]1: 0.83 ± 0.03, -1.68 ± 0.03
- C#C[C@H]1C=N[C@]1(C)OC → C#C/C=C/N=C(\C)OC: 1.02 ± 0.03, -0.88 ± 0.03
- COCC1(F)N=CNO1 → COC/C(F)=N\C=[NH+]/[O-]: 1.25 ± 0.03, 0.79 ± 0.03
- C=CN1CC(N)=C1Br → C=C/N=C(\Br)C(=C)N: 1.16 ± 0.02, -1.13 ± 0.02
- C1=COC=CN=1 → C#C/N=C\C=O: 0.90 ± 0.02, -0.79 ± 0.02
- CC#CN1CNC1=S → C=[NH+]/C([S-])=N/C#CC: 1.51 ± 0.02, 0.53 ± 0.02
- C1N=C2OCN=C2N1 → C=NC1=[NH+]CN=C1[O-]: 1.01 ± 0.02, 0.84 ± 0.02
- FC1C=CNO1 → [O-]/[NH+]=C\C=C\F: 2.96 ± 0.09, 0.46 ± 0.02
- N[C@H]1C[C@@]1(Br)C1=CCS1 → C=CC(=S)[C@]1(Br)C[C@@H]1N: 1.28 ± 0.03, -0.07 ± 0.03
- CC1=CCC1C=N → C=C/C(C)=C\C=N: 1.45 ± 0.02, -0.46 ± 0.02
- CN1C=C=NC=C1Br → C#C/N=C\C(Br)=N\C: 1.09 ± 0.03, -0.30 ± 0.02
- CC1CN=C1CS → C=N/C(=C/C)CS: 1.52 ± 0.02, -0.03 ± 0.02
- NC/C(OBCO)=C1/C=CC1 → C=CC=C=C(CN)OBCO: 1.81 ± 0.03, 0.20 ± 0.03
- C=CN1CC(N)=C1Br → C=C/N=C(/Br)C(=C)N: 1.72 ± 0.02, -0.80 ± 0.02